Calculated barriers (electronic energies, gas phase; relative to separate molecules; from a machine-learned potential, ±3 kJ/mol)

Reactions of O[C@@]12CO[C@@H](O1)SN2
- O=COC/C(O)=[NH+]\[S-]: barrier 69 kJ/mol
- NSC1OCC(=O)O1: barrier 169 kJ/mol
- OCC1(O)N=S=CO1: barrier 240 kJ/mol
- COC1OC(=O)NS1: barrier 307 kJ/mol
- [OH2+][C@@]12CO[C@@H](O1)S[N-]2: barrier 320 kJ/mol  ([1,3] hydrogen shift)


Reactions of C=CN(C)PC.CCC(O)C=S
- CC/C(O)=C/SC(C)N(C)PC: barrier 79 kJ/mol  (addition)


Reactions of C=C=C(NC=O)C(C)(Cl)OC
- C=C=C(NC=O)C(=C)OC.Cl: barrier 131 kJ/mol  (loss of hydrogen chloride)
- C=C/C(NC=O)=C(/C)Cl.C=O: barrier 205 kJ/mol  (loss of formaldehyde)
- C=C/C(NC=O)=C(\C)Cl.C=O: barrier 208 kJ/mol  (loss of formaldehyde)
- COC(C)(Cl)C#CCOC=N: barrier 216 kJ/mol  ([3,3] sigmatropic shift)


Reactions of CC1(C)C(=O)[C@@]2(Br)CC[C@@H]12
- BrC1=CCC1.CC(C)=C=O: barrier 228 kJ/mol  (retro-[2+2] cycloaddition)
- CC(C)=C(O)C1(Br)C=CC1: barrier 267 kJ/mol


Reactions of C=C(NO)C(C)C(N)=O
- C/C(=[NH+]/[O-])C(C)C(=N)O: barrier 161 kJ/mol
- C=C1NO[C@@](N)(O)[C@@H]1C: barrier 171 kJ/mol
- C/C(=N/O)C(C)C(N)=O: barrier 220 kJ/mol  ([1,3] hydrogen shift)
- C=C(CC)NO.N=C=O: barrier 365 kJ/mol  (loss of isocyanic acid)
- C[C@@H]1/C(=N\O)CO[C@@H]1N: barrier 387 kJ/mol


Reactions of CB(C)C(C)C(N)=O
- C/C=C(/N)OB(C)C: barrier 55 kJ/mol  ([1,3] shift of a group)
- C=CC(N)=O.CBC: barrier 150 kJ/mol
- CB(C)C(C)C(=N)O: barrier 187 kJ/mol  ([1,3] hydrogen shift)
- CCB(C)C.N=C=O: barrier 341 kJ/mol  (loss of isocyanic acid)